Computed reactions, easiest found (gas phase, no zero-point energy; products apart; closed-shell steps only; machine-learned potential)

# C/C=N/C/C(=C/S)CC
→ C/C=N/CC(C=S)CC: barrier 48.3 ± 0.6 kcal/mol   ΔE +0.9 ± 0.6 kcal/mol
→ C/C=[NH+]/C/C(=C/[S-])CC: barrier 55.5 ± 0.6 kcal/mol   ΔE +30.8 ± 0.7 kcal/mol  ([1,5] hydrogen shift)
→ CCN1CC1(C=S)CC: barrier 57.0 ± 0.6 kcal/mol   ΔE +16.2 ± 0.6 kcal/mol
→ C/C=C1/CN[C@@H](C)[C@H]1S: barrier 62.1 ± 0.7 kcal/mol   ΔE -10.2 ± 0.6 kcal/mol
→ C.C=C(C=S)C/N=C/C: barrier 67.1 ± 0.7 kcal/mol   ΔE +17.0 ± 0.6 kcal/mol  (loss of methane)
→ C=CN1CC1(CC)CS: barrier 72.1 ± 0.6 kcal/mol   ΔE +18.3 ± 0.6 kcal/mol

---

# CC1(O)CCON1
→ CC(=O)CCON: barrier 38.6 ± 0.5 kcal/mol   ΔE +5.5 ± 0.5 kcal/mol
→ CC1=NOCC1.O: barrier 52.2 ± 0.5 kcal/mol   ΔE +1.5 ± 0.5 kcal/mol  (loss of water)
→ C=C1CCON1.O: barrier 59.2 ± 0.5 kcal/mol   ΔE +19.8 ± 0.5 kcal/mol  (loss of water)
→ CC1=CCON1.O: barrier 61.0 ± 0.5 kcal/mol   ΔE +18.3 ± 0.5 kcal/mol  (loss of water)
→ C=C(O)CCON: barrier 72.0 ± 0.5 kcal/mol   ΔE +15.0 ± 0.5 kcal/mol
→ CCONC(C)=O: barrier 78.4 ± 0.5 kcal/mol   ΔE -4.2 ± 0.5 kcal/mol
→ C=CC(C)(O)NO: barrier 85.6 ± 0.5 kcal/mol   ΔE +11.7 ± 0.5 kcal/mol

---

# CS[C@@H](N=C=O)[C@@H](C)Cl
→ CS/C=C(\C)Cl.N=C=O: barrier 59.0 ± 0.7 kcal/mol   ΔE +15.1 ± 0.6 kcal/mol  (loss of isocyanic acid)
→ C/C=C(/N=C=O)SC.Cl: barrier 59.4 ± 0.6 kcal/mol   ΔE +14.4 ± 0.6 kcal/mol  (loss of hydrogen chloride)
→ C=S.CC(Cl)/C=N/C=O: barrier 60.3 ± 0.7 kcal/mol   ΔE +42.6 ± 0.6 kcal/mol
→ C=CC(N=C=O)SC.Cl: barrier 62.1 ± 0.6 kcal/mol   ΔE +19.3 ± 0.6 kcal/mol  (loss of hydrogen chloride)
→ C=CCl.CS/C=N\C=O: barrier 75.1 ± 0.7 kcal/mol   ΔE +39.8 ± 0.6 kcal/mol
→ CS[C@H]1N=C(O)C[C@H]1Cl: barrier 85.2 ± 0.6 kcal/mol   ΔE +0.9 ± 0.6 kcal/mol

---

# CC1=C(C)C(C)(C)CCC1
→ C=CC(C)(C)C(C)C(=C)C: barrier 95.9 ± 0.4 kcal/mol   ΔE +25.5 ± 0.4 kcal/mol
→ C=CC/C(C)=C(/C)C(C)C: barrier 95.9 ± 2.1 kcal/mol   ΔE +24.0 ± 0.4 kcal/mol